Computed reactions, easiest found (gas phase, electronic energies; products apart; machine-learned potential)

reaction, barrier, reaction energy (kcal/mol)
CC1C=C(C(=N)SC#N)N1 >> C/C=C/C(=N)C(=N)SC#N  33.8 ± 0.7  -16.3 ± 0.7
CC1C=C(C(=N)SC#N)N1 >> C/C=C\C(=N)C(=N)SC#N  34.7 ± 0.7  -13.0 ± 0.7
CC1C=C(C(=N)SC#N)N1 >> C[C@H]1NC(=C=N)[C@H]1N=C=S  38.5 ± 0.7  7.9 ± 0.7
CC1C=C(C(=N)SC#N)N1 >> C[C@H]1N=C2C(=N)SC(=N)[C@H]21  71.5 ± 0.8  -6.1 ± 0.7
CC/C(C=O)=C(\N)CF >> CCC(=C/O)/C(N)=C/F  29.6 ± 0.6  12.2 ± 0.6
CC/C(C=O)=C(\N)CF >> CCC1=COC1(N)CF  36.9 ± 0.6  25.7 ± 0.6
CC/C(C=O)=C(\N)CF >> CCC(C=O)C(=N)CF  61.6 ± 0.6  6.4 ± 0.6
CC/C(C=O)=C(\N)CF >> C.C=C(C=O)C(=N)CF  69.2 ± 0.7  23.4 ± 0.6
CC/C(C=O)=C(\N)CF >> CC[C@]1(C=O)[C@H](N)[C@H]1F  76.6 ± 2.1  20.2 ± 0.6
CC/C(C=O)=C(\N)CF >> C=C(N)/C(C=O)=C/C.F  84.2 ± 0.7  17.6 ± 0.6
C[C@H](O)[C@@H]1CCCC1=O >> CC=O.OC1=CCCC1  40.2 ± 0.4  29.3 ± 0.4
C[C@H](O)[C@@H]1CCCC1=O >> CC(O)C1=C(O)CCC1  56.9 ± 0.4  10.9 ± 0.4
C[C@H](O)[C@@H]1CCCC1=O >> C=CC1CCCC1=O.O  73.0 ± 0.4  18.4 ± 0.4
C[C@H](O)[C@@H]1CCCC1=O >> CCC[C@@H]1C(=O)O[C@H]1C  84.0 ± 0.4  5.9 ± 0.4
C[C@H](O)[C@@H]1CCCC1=O >> C.O=CC1CCCC1=O  91.9 ± 0.4  14.8 ± 0.4
C[C@H](O)[C@@H]1CCCC1=O >> CC=O.O=C1CCCC1  92.5 ± 0.4  17.8 ± 0.4